Calculated reactions, lowest barriers found (electronic energies, gas phase; relative to separate molecules; products apart, ions in contact; closed-shell steps only; machine-learned potential)

C=CC(C)C(=N)/C(C)=C\C

| product | barrier (eV) | reaction energy (eV) | kind |
|---|---|---|---|
| C=C/C(C)=C(\N)C(C)C=C | 1.35 ± 0.03 | 0.09 ± 0.03 | [1,5] hydrogen shift |
| C/C=C(/C)C#N.C/C=C\C | 1.80 ± 0.03 | 0.09 ± 0.03 |  |
| C=CC=C.CCC(C)=C=N | 3.04 ± 0.03 | 1.35 ± 0.03 | loss of butadiene |

* * *

C1=N[SiH2]COC1

| product | barrier (eV) | reaction energy (eV) | kind |
|---|---|---|---|
| C[SiH]1N=CCO1 | 2.57 ± 0.02 | -2.17 ± 0.02 |  |
| C1=N[SiH-]C[OH+]C1 | 3.08 ± 0.02 | 3.02 ± 0.02 | hydrogen shift |
| C[SiH2]/N=C\C=O | 3.43 ± 0.09 | -0.25 ± 0.02 |  |
| N#CCOC[SiH3] | 3.69 ± 0.02 | 0.73 ± 0.02 |  |
| C1=COC[SiH2]N1 | 4.05 ± 0.02 | -0.20 ± 0.02 | [1,3] hydrogen shift |

* * *

CC[C@H](C)[C@](C)(F)/C(C)=N/C

| product | barrier (eV) | reaction energy (eV) | kind |
|---|---|---|---|
| CC/C(C)=C(C)/C(C)=N/C.F | 2.62 ± 0.03 | 0.69 ± 0.03 | loss of hydrogen fluoride |
| C=CCC.CN/C(C)=C(\C)F | 2.67 ± 0.03 | 1.43 ± 0.03 |  |

* * *

CC(C)=C(C)[SiH](C)O

| product | barrier (eV) | reaction energy (eV) | kind |
|---|---|---|---|
| CC=C(C)C.C[SiH]=O | 2.42 ± 0.02 | 1.76 ± 0.02 |  |
| C.CC(C)=C(C)[SiH]=O | 2.93 ± 0.02 | 1.67 ± 0.02 | loss of methane |
| CC(C)[C@]1(C)O[Si@H]1C | 2.95 ± 0.02 | 1.20 ± 0.02 |  |
| C=[SiH]O.CC=C(C)C | 3.34 ± 0.02 | 2.30 ± 0.02 |  |
| C.C=C(C)/C(C)=[SiH]/O | 3.42 ± 0.03 | 2.07 ± 0.02 | loss of methane |

* * *

C#CC1=NCC(S)C1

| product | barrier (eV) | reaction energy (eV) | kind |
|---|---|---|---|
| C#CC1=[NH+]CC([S-])C1 | 2.25 ± 0.09 | 1.43 ± 0.03 | [1,4] hydrogen shift |
| C#CC1=NC=CC1.S | 2.95 ± 0.03 | 0.71 ± 0.02 | loss of hydrogen sulfide |
| C#CC1=NCC=C1.S | 2.96 ± 0.02 | 0.68 ± 0.02 | loss of hydrogen sulfide |
| C#C/C(CC=S)=N/C | 3.31 ± 0.02 | 0.97 ± 0.02 |  |
| C#C/C(C)=N/CC=S | 3.44 ± 0.02 | 0.90 ± 0.02 |  |
| C=C=C1CC(S)C=N1 | 3.73 ± 0.02 | -0.06 ± 0.02 | [1,5] hydrogen shift |

* * *

N=C1C(O)N1C(Cl)=C=C=O

| product | barrier (eV) | reaction energy (eV) | kind |
|---|---|---|---|
| N=C(C=O)/N=C(/Cl)C=C=O | 0.25 ± 0.03 | -2.11 ± 0.03 |  |
| N=C1C(=C=O)C(Cl)=NC1O | 0.81 ± 0.03 | -2.45 ± 0.03 | [1,3] shift of a group |

* * *

C=C(C)[C@H](CC)[C@@](C)(N)CC

| product | barrier (eV) | reaction energy (eV) | kind |
|---|---|---|---|
| C=C(C)[C@H](CC)[C@@](C)([NH3+])[CH-]C | 3.36 ± 0.03 | 3.34 ± 0.03 | [1,3] hydrogen shift |

* * *

C=CC=C=C(F)OCF

| product | barrier (eV) | reaction energy (eV) | kind |
|---|---|---|---|
| FCO/C(F)=C1\C=CC1 | 1.64 ± 0.03 | -0.25 ± 0.03 | ring closure (ring of 4) |
| C=C/C=C/[C-](F)/[O+]=C\F | 1.97 ± 0.03 | 1.17 ± 0.09 | [1,4] hydrogen shift |
| C=CCC#CF.O=CF | 2.45 ± 0.03 | 0.63 ± 0.03 |  |
| FC/C=C\C#COCF | 2.75 ± 0.03 | 0.37 ± 0.03 | [1,5] shift of a group |
| C=C=CC#COCF.F | 3.13 ± 0.03 | 1.43 ± 0.03 | loss of hydrogen fluoride |
| FC#C/C=C\COCF | 3.20 ± 0.03 | 0.70 ± 0.03 | [1,5] shift of a group |
| C#C.C#CC(F)OCF | 3.22 ± 0.03 | 1.71 ± 0.03 | loss of acetylene |

* * *

COCP(C)CSC

| product | barrier (eV) | reaction energy (eV) | kind |
|---|---|---|---|
| C=P(C)(CSC)OC | 3.04 ± 0.09 | -0.09 ± 0.02 | [1,2] shift of a group |
| CCP(COC)SC | 3.42 ± 0.02 | -0.42 ± 0.02 |  |
| C=O.CSCP(C)C | 3.66 ± 0.09 | 0.26 ± 0.02 | loss of formaldehyde |
| COC(CSC)PC | 4.50 ± 0.09 | 0.24 ± 0.02 |  |

* * *

C=C/N=C(/C)Cl.O/C=C/[NH+]1[BH2-]C1

| product | barrier (eV) | reaction energy (eV) | kind |
|---|---|---|---|
| C/C(Cl)=N/C(C)C(C=O)[NH+]1[BH2-]C1 | 1.25 ± 0.04 | -1.56 ± 0.04 | addition |

* * *

CC#CNN1CCOC1

| product | barrier (eV) | reaction energy (eV) | kind |
|---|---|---|---|
| C1=NCCO1.CC=C=N | 1.34 ± 0.03 | -1.34 ± 0.03 |  |
| C1=NCOC1.CC=C=N | 1.53 ± 0.03 | -1.00 ± 0.03 |  |
| C[C@H]1[C]NN2CO[C@H]1C2 | 2.39 ± 0.03 | -0.37 ± 0.03 |  |
| C1COCN1.C=C=C=N | 2.82 ± 0.03 | 0.05 ± 0.03 |  |
| CC1=CN1N1CCOC1 | 3.05 ± 0.03 | 1.06 ± 0.03 |  |
| C=NCOCC(C)=C=N | 3.39 ± 0.03 | -1.01 ± 0.03 |  |

* * *

O=C(CS)NO

| product | barrier (eV) | reaction energy (eV) | kind |
|---|---|---|---|
| ONC1(O)CS1 | 1.44 ± 0.02 | 0.92 ± 0.02 |  |
| O/N=C(/O)CS | 2.03 ± 0.02 | 0.26 ± 0.02 | [1,3] hydrogen shift |
| C=S.N=C=O.O | 2.71 ± 0.09 | -0.24 ± 0.02 |  |
| ON/C(O)=C\S | 2.82 ± 0.02 | 0.84 ± 0.02 | [1,3] hydrogen shift |
| C=[SH+].N=C=O.[OH-] | 3.23 ± 0.09 | 2.88 ± 0.09 |  |
| CS.O=C=NO | 3.64 ± 0.02 | 1.27 ± 0.02 | loss of methanethiol |
| N=O.O[C]CS | 3.98 ± 0.02 | 4.16 ± 0.09 |  |